Calculated reaction path (electronic energies, gas phase; machine-learned potential, ±0.5 kcal/mol)

CCOC=C=C(C)CO → C=O.CC#CCOCC (loss of formaldehyde)

Reactant (Å):
C -3.62 0.04 -1.41
C -2.24 0.61 -1.54
O -1.36 -0.21 -0.78
C -0.04 0.11 -0.94
C 0.87 -0.15 -0.03
C 1.81 -0.35 0.86
C 2.58 -1.63 0.99
C 2.18 0.73 1.84
O 1.52 1.96 1.64
H -3.93 0.03 -0.37
H -3.65 -0.98 -1.79
H -4.33 0.64 -1.97
H -1.91 0.61 -2.59
H -2.19 1.64 -1.17
H 0.23 0.55 -1.90
H 3.64 -1.46 0.85
H 2.24 -2.37 0.26
H 2.44 -2.05 1.99
H 3.25 0.90 1.78
H 1.96 0.36 2.85
H 0.80 1.80 1.01

Transition state (Å), 44.9 kcal/mol above it:
C -3.55 0.57 -1.05
C -2.11 0.97 -1.25
O -1.29 -0.08 -0.75
C 0.06 0.23 -0.87
C 0.95 -0.72 -0.36
C 1.81 -0.95 0.52
C 2.83 -1.90 1.02
C 1.77 0.61 1.60
O 1.03 1.55 1.15
H -3.77 0.48 0.01
H -3.75 -0.38 -1.53
H -4.21 1.32 -1.48
H -1.89 1.11 -2.32
H -1.88 1.90 -0.73
H 0.32 0.66 -1.83
H 3.83 -1.52 0.82
H 2.72 -2.87 0.55
H 2.73 -2.02 2.10
H 2.85 0.74 1.53
H 1.43 0.07 2.49
H 0.41 1.05 -0.00

Product (Å), at 15.7 kcal/mol:
C -3.12 0.43 -0.72
C -1.76 0.95 -1.12
O -0.79 0.01 -0.70
C 0.51 0.41 -1.09
C 1.49 -0.47 -0.47
C 2.31 -1.21 0.03
C 3.30 -2.10 0.62
C -0.01 1.00 2.10
O -0.31 2.09 1.69
H -3.15 0.28 0.36
H -3.33 -0.51 -1.21
H -3.89 1.15 -0.98
H -1.70 1.08 -2.21
H -1.55 1.92 -0.65
H 0.60 0.38 -2.18
H 4.30 -1.76 0.39
H 3.18 -3.11 0.24
H 3.19 -2.13 1.70
H 0.99 0.80 2.52
H -0.71 0.15 2.07
H 0.70 1.45 -0.77

Bond lengths, start to saddle to product (Å; atoms in order): C6–C8 1.51, 1.90, 3.81; O9–H21 0.96, 1.40, 2.74; C4–H21 2.72, 1.24, 1.10


N#CC(N)(F)CCF → F.N#CC(=N)CCF (loss of hydrogen fluoride)

Reactant (Å):
C -0.82 0.05 -0.04
N -0.92 -1.20 0.60
C -1.95 0.91 0.39
N -2.81 1.60 0.74
C 0.51 0.75 0.23
F -0.95 -0.04 -1.45
C 1.69 0.06 -0.43
F 1.91 -1.19 0.15
H -0.11 -1.78 0.42
H -1.77 -1.68 0.38
H 0.66 0.82 1.30
H 0.45 1.76 -0.18
H 1.51 -0.10 -1.49
H 2.59 0.65 -0.29

Transition state (Å), 48.7 kcal/mol above it:
C -0.72 0.09 0.33
N -0.83 -1.20 0.42
C -1.90 0.90 0.33
N -2.73 1.68 0.55
C 0.60 0.79 0.41
F -1.79 -0.50 -1.56
C 1.68 0.06 -0.36
F 1.96 -1.15 0.28
H 0.02 -1.74 0.45
H -1.63 -1.47 -0.21
H 0.89 0.90 1.45
H 0.48 1.79 -0.01
H 1.35 -0.18 -1.37
H 2.60 0.63 -0.39

Product (Å), at 5.6 kcal/mol:
C -0.58 0.25 0.14
N -0.78 -0.93 -0.28
C -1.74 1.10 0.37
N -2.61 1.84 0.56
C 0.74 0.91 0.46
F -3.09 -2.14 -0.98
C 1.94 0.16 -0.05
F 2.04 -1.07 0.59
H 0.09 -1.45 -0.37
H -2.30 -1.71 -0.72
H 0.80 1.04 1.54
H 0.74 1.91 0.03
H 1.87 -0.03 -1.12
H 2.85 0.72 0.15

Bond lengths, start to saddle to product (Å; atoms in order): C1–F6 1.41, 2.25, 3.65; N2–H10 1.01, 1.05, 1.76; F6–H10 2.58, 1.67, 0.94


C=C(CO)/N=C\Br → Br.C=C1COC=N1 (loss of hydrogen bromide)

Reactant (Å):
C 1.30 0.82 -0.80
C 0.58 0.00 -0.03
C 0.16 0.34 1.38
O -1.24 0.26 1.55
N 0.22 -1.29 -0.44
C -0.76 -1.54 -1.17
Br -1.98 -0.25 -1.93
H 1.60 0.53 -1.79
H 1.60 1.79 -0.42
H 0.55 1.32 1.63
H 0.58 -0.39 2.07
H -1.65 0.84 0.90
H -1.02 -2.55 -1.47

Transition state (Å), 29.8 kcal/mol above it:
C 2.08 0.38 -0.46
C 0.86 -0.05 -0.18
C -0.06 0.51 0.92
O -1.24 -0.29 0.95
N 0.23 -1.10 -0.83
C -0.97 -1.26 -0.64
Br -2.56 0.42 -1.52
H 2.66 -0.07 -1.25
H 2.52 1.19 0.10
H -0.32 1.54 0.70
H 0.42 0.43 1.89
H -1.97 0.22 0.50
H -1.69 -2.05 -0.69

Product (Å), at -6.1 kcal/mol:
C 2.33 0.22 -0.21
C 1.08 -0.21 -0.08
C -0.09 0.49 0.57
O -1.17 -0.46 0.40
N 0.62 -1.47 -0.56
C -0.62 -1.51 -0.25
Br -3.54 1.66 -0.81
H 3.07 -0.40 -0.70
H 2.63 1.18 0.17
H -0.37 1.42 0.07
H 0.05 0.67 1.63
H -2.76 0.60 -0.28
H -1.29 -2.32 -0.47

Changing bonds at start, saddle and product (Å; atoms numbered as listed): O4–H12 0.96, 0.99, 2.02; C6–Br7 1.93, 2.47, 4.35; O4–C6 3.30, 1.88, 1.36; Br7–H12 3.05, 2.12, 1.42